Isomers, calculated energies in kJ/mol (electronic energies, gas phase; best shapes found; ±2 kJ/mol)

C=C(N)/C=C/C(=N)N  0
CC(=N)C=C=C(N)N  90
C=C(N)C=C=C(N)N  101
CC(=[NH2+])C=C=C([NH-])N  184
C=C(N)C=C=C([NH-])[NH3+]  256